Calculated reactions, lowest barriers found (gas phase, electronic energies; reactants and products apart; closed-shell steps only; from a machine-learned potential)

{
  "reactant": "CC1(C)CCCN2CC(Cl)=C21",
  "reactions_kcal_mol": [
    {
      "product": "C=C(Cl)C1=NCCCC1(C)C",
      "barrier": 30,
      "reaction_energy": -13,
      "error": 1,
      "type": "ring opening"
    },
    {
      "product": "C=CCC(C)(C)C1=NCC1Cl",
      "barrier": 63,
      "reaction_energy": 8,
      "error": 1
    },
    {
      "product": "CC1(C)CC[C@H]2N3C[C@@]2(Cl)[C@@H]31",
      "barrier": 77,
      "reaction_energy": 14,
      "error": 1
    }
  ]
}

{
  "reactant": "BC[C@H](C)[C@H](Br)N=C",
  "reactions_kcal_mol": [
    {
      "product": "C[C@H]1CBN(C)[C@H]1Br",
      "barrier": 35,
      "reaction_energy": -60,
      "error": 1
    },
    {
      "product": "BC/C(C)=C/N=C.Br",
      "barrier": 35,
      "reaction_energy": 15,
      "error": 1,
      "type": "loss of hydrogen bromide"
    },
    {
      "product": "B/C=C/C.C/N=C\\Br",
      "barrier": 46,
      "reaction_energy": 18,
      "error": 1
    },
    {
      "product": "BCC(C)C/N=C\\Br",
      "barrier": 50,
      "reaction_energy": -2,
      "error": 1
    },
    {
      "product": "B/C=C/C.C/N=C/Br",
      "barrier": 52,
      "reaction_energy": 21,
      "error": 1
    },
    {
      "product": "C=CC[BH2-]/[N+](C)=C/Br",
      "barrier": 56,
      "reaction_energy": -5,
      "error": 1
    },
    {
      "product": "BC[C@@H](N=C)[C@H](C)Br",
      "barrier": 57,
      "reaction_energy": 0,
      "error": 1
    }
  ]
}

{
  "reactant": "C/C=C/CF.CC1CCCC1",
  "reactions_kcal_mol": [
    {
      "product": "C[C@H]1CC[C@H]([C@H](C)CCF)C1",
      "barrier": 86,
      "reaction_energy": -23,
      "error": 1,
      "type": "addition"
    },
    {
      "product": "CC[C@H](CF)[C@H]1CCC[C@@H]1C",
      "barrier": 89,
      "reaction_energy": -23,
      "error": 1,
      "type": "addition"
    }
  ]
}

{
  "reactant": "S=C1CP2CCN1O2",
  "reactions_kcal_mol": [
    {
      "product": "[O+]#P1CCN=C([S-])C1",
      "barrier": 20,
      "reaction_energy": 3,
      "error": 2,
      "type": "ring opening"
    },
    {
      "product": "OP1C=C2SN2CC1",
      "barrier": 57,
      "reaction_energy": 2,
      "error": 1
    },
    {
      "product": "SC1=CP2CCN1O2",
      "barrier": 59,
      "reaction_energy": 7,
      "error": 1,
      "type": "[1,3] hydrogen shift"
    },
    {
      "product": "C=CP1CC(S)=NO1",
      "barrier": 66,
      "reaction_energy": 6,
      "error": 2
    }
  ]
}